Loss of hydrogen chloride, calculated (gas phase, electronic energies; products apart; closed-shell steps only; from a machine-learned potential)

barrier, reaction energy in kcal/mol
CN(C)[SiH2]Cl>>CN1C[SiH2]1.Cl  84.5 ± 0.3  +72.6 ± 0.4
C/N=C(\Cl)OC>>C/N=C1\CO1.Cl  69.8 ± 0.4  +35.4 ± 0.4
CC(N)(Cl)PSNO>>C=C(N)PSNO.Cl  28.4 ± 0.6  +19.9 ± 0.6
NC(Cl)(C=O)CF>>Cl.N/C(C=O)=C\F  38.0 ± 0.5  +11.6 ± 0.5
C=COC(N)(Cl)Br>>C=COC(=N)Br.Cl  27.4 ± 0.6  +6.4 ± 0.5
O=C1C[C@H](Cl)CC[C@@H]1S>>Cl.O=C1CC=CCC1S  61.7 ± 0.6  +18.9 ± 0.6
C=C[C@H](O)[C@H](C)[C@@H](C)Cl>>C=C[C@H](O)[C@H](C)C=C.Cl  56.8 ± 0.6  +21.1 ± 0.6
CC(CCl)CCC=N>>C=C(C)CCC=N.Cl  58.0 ± 0.6  +17.5 ± 0.6
C/C(Cl)=C(/N)[SiH3]>>C=C=C(N)[SiH3].Cl  59.9 ± 0.4  +34.4 ± 0.4
C[C@H]1CN(C)N([C@H](S)Cl)C1>>CC1CN(C)N(C=S)C1.Cl  13.0 ± 0.7  +2.0 ± 0.7
NC(Cl)(C=O)CF>>Cl.N=C(C=O)CF  24.3 ± 0.5  +14.6 ± 0.5
CC1(C)CC1(O)Cl>>CC1(C)C=C1O.Cl  61.0 ± 0.5  +42.5 ± 0.5